Isomers by computed energy, kcal/mol (electronic energies, gas phase; best shapes found; from a machine-learned potential, ±0.8 kcal/mol)

CC(=O)CCC/C(S)=C\CCl  0.0
C[C@@H]1CCCC(=S)[C@H](CCl)O1  0.9
CCCCCC(=S)C(=O)CCl  4.8
CC1CCC/C(=C/CCl)SO1  11.8
CC(O)CCCC(=S)/C=C/Cl  12.3
C/C=C/CCC(=S)C(O)CCl  12.4
C=CCCCC(=S)C(O)CCl  14.6

CNC(C)(CO)CC=O  0.0
CNC1(CO)CCOC1  4.8
CCOC/C(CO)=N/C  16.1